Easiest reactions found, calculated (gas phase, no zero-point energy; relative to separate molecules; from a machine-learned potential)

CCCNPS.NC(=O)B1NO1

| product | barrier (kcal/mol) | reaction energy (kcal/mol) |
|---|---|---|
| CCCNPSNB(O)C(N)=O | 18.7 ± 2.2 | -92.8 ± 0.8 |